Calculated reaction energies (electronic energies, gas phase; reactants and products apart; closed-shell steps only; machine-learned potential)

product, reaction energy (kcal/mol)

**COC[S+]=C=NCc1ccc(F)cc1**
C=[O+]CS/C=N/Cc1ccc(F)cc1	+27.1 ± 1.0  ([1,5] hydrogen shift)
C[OH+]CS[C]/N=C\c1ccc(F)cc1	+45.2 ± 1.0  (hydrogen shift)

**CB(C)OC(CCS)C(N)=O**
CB(C)O/C(CCS)=C(\N)O	+25.8 ± 0.8  ([1,3] hydrogen shift)
C=CC(OB(C)C)C(N)=O.S	+23.5 ± 0.8  (loss of hydrogen sulfide)
C=S.CB(C)OC(C)C(N)=O	+30.4 ± 0.8
CB(C)OC(=C=O)CCS.N	+50.0 ± 0.8  (loss of ammonia)
CB(C)OCCCS.N=C=O	+20.0 ± 0.8  (loss of isocyanic acid)

**CC1C=C=NCN1O**
C/C=C\C#N.C=NO	-30.9 ± 0.6  (retro-[4+2] cycloaddition)
CC1C=C=NC=N1.O	-27.1 ± 0.6  (loss of water)

**O=C=O.[CH2-][S+](C)C**
[CH2-][S+](C)CC(=O)O	+5.2 ± 0.5  (addition)

**C[C@H](Cl)CS[C@H](C)C=N**
C/C=C/N.CC(Cl)C=S	+26.6 ± 0.7

**COC(C)(O)CSC**
CO.CSCC(C)=O	+12.8 ± 0.6  (loss of methanol)
CO.CS/C=C(/C)O	+18.4 ± 0.6  (loss of methanol)
C=C(O)CSC.CO	+22.9 ± 0.6  (loss of methanol)
C=C(CSC)OC.O	+20.1 ± 0.6  (loss of water)
COC(C)=O.CSC	0.0 ± 0.6
C.COC(=O)CSC	-1.4 ± 0.6  (loss of methane)

**C[C@H](N)[C@@]1(Cl)NO1**
CC(N)C(=O)NCl	-35.3 ± 0.5
CC(N)C(=N)OCl	-8.2 ± 0.5

**CN1CNC1(C)O**
CNCNC(C)=O	-26.1 ± 0.5
CC(=O)N(C)CN	-26.8 ± 0.5
CC1=NCN1C.O	+12.4 ± 0.5  (loss of water)
C=NC.CC(=N)O	+1.2 ± 0.5  (retro-[2+2] cycloaddition)
C/N=C(\C)O.C=N	+5.5 ± 0.5  (retro-[2+2] cycloaddition)
C.CN1CNC1=O	-7.8 ± 0.5  (loss of methane)

**CC1(O)CCNN1**
CC(=O)CCNN	+6.0 ± 0.5
CC1=NNCC1.O	+3.8 ± 0.5  (loss of water)
CC1(O)[CH-]C[NH2+]N1	+72.9 ± 0.5  (hydrogen shift)
C.O=C1CCNN1	+0.4 ± 0.5  (loss of methane)
CCNNC(C)=O	-8.2 ± 0.5

**O=c1osnc1C1CC1.S=C(Br)C1=CC1**
BrC1=C2C[C@H]2O[C@@]2(OSN=C2C2CC2)S1	-5.7 ± 1.1  ([4+2] cycloaddition)
BrC1=C2C[C@H]2[C@]2(OSN=C2C2CC2)OS1	-0.4 ± 1.1  ([4+2] cycloaddition)
O[C@]1([C@H]2C=C2C(=S)Br)OSN=C1C1CC1	-2.3 ± 1.1  (addition)
OC1(C2(C(=S)Br)C=C2)OSN=C1C1CC1	0.0 ± 1.1  (addition)
O=c1osnc1[C@H]1C[C@@H]1SC(Br)=C1CC1	-34.1 ± 1.1  (addition)

**C=C(/N=C(\NC)OC)C(C)Br**
C/N=C(/N=C(\C)C(C)Br)OC	+2.0 ± 0.8  ([1,5] hydrogen shift)
CC/C(=N\C(=N)OC)C(C)Br	-6.8 ± 0.8  ([1,5] shift of a group)

**FC(F)(F)c1ccc([CH+]C2CC2)cc1**
C=CC[CH+]c1ccc(C(F)(F)F)cc1	+6.6 ± 1.0
C/C=C\[CH+]c1ccc(C(F)(F)F)cc1	-8.5 ± 1.0